Computed reactions and barriers (electronic energies, gas phase; reactants and products apart; closed-shell steps only)

reactant: C=[C:1]=[C:2]1CCC[CH2:3]1
product: C=[C:1]1[C@@H:2]2CCC[C@H:3]12
bonds: broken C3–H4; formed C1–C3, C2–H4
barrier: 73.7 ± 0.3 kcal/mol
reaction energy: 4.2 ± 0.3 kcal/mol

reactant: C=[C:1]=C1C[CH2:4][CH2:3][CH2:2]1
product: C=[CH:1]C(C[CH:4]=[CH2:3])=[CH2:2]
bonds: broken C2–C3, C4–H5; formed C1–H5
barrier: 81.9 ± 2.0 kcal/mol
reaction energy: 3.2 ± 0.3 kcal/mol

---

reactant: CC(Br)[C:3]1=[N:4][S:5]1.CCC[C:2](O)=[CH2:1]
product: CC(Br)[C:3]#[N:4].CCC[C:2]1(O)[CH2:1][S:5]1
bonds: broken C3–S5, N4–S5; formed C1–S5, C2–S5
barrier: 1.5 ± 0.9 kcal/mol
reaction energy: -31.1 ± 0.9 kcal/mol

reactant: CC(Br)C1=[N:3][S:4]1.CCCC(=[CH2:1])[OH:2]
product: CCCC([CH2:1][NH:3]C(C(C)Br)=[S:4])=[O:2]
bonds: broken O2–H5, N3–S4; formed C1–N3, H5–N3
barrier: 10.9 ± 0.9 kcal/mol
reaction energy: -67.0 ± 0.8 kcal/mol

reactant: CC(Br)[C:3]1=[N:4]S1.CC[CH2:2]C(O)=[CH2:1]
product: CC/[CH:2]=C(\O)[CH2:1][C@@:3]1([C@@H](C)Br)S[NH:4]1
bonds: broken C2–H5; formed C1–C3, H5–N4
barrier: 15.4 ± 0.9 kcal/mol
reaction energy: -32.4 ± 0.8 kcal/mol

---

reactant: C[N:2]=[C:3]1COC1.N/C(F)=C/C[OH:1]
product: C[NH:2][C:3]1([O:1]C/C=C(/N)F)COC1
bonds: broken O1–H4; formed O1–C3, H4–N2
barrier: 41.4 ± 0.8 kcal/mol
reaction energy: -14.7 ± 0.8 kcal/mol

---

reactant: N/[CH:1]=[CH:2]\Br
product: N[C:1][CH2:2]Br
bonds: broken C1–H3; formed C2–H3
barrier: 57.8 ± 0.3 kcal/mol
reaction energy: 26.9 ± 0.3 kcal/mol

reactant: [CH:1](=[CH:2]/[Br:3])/[NH2:4]
product: [BrH:3].[C:1](=[CH2:2])=[NH:4]
bonds: broken C1–H5, C2–Br3, N4–H6; formed C2–H5, Br3–H6
barrier: 87.0 ± 0.3 kcal/mol
reaction energy: 24.5 ± 0.4 kcal/mol

---

reactant: C[CH:2](C=[CH2:1])[N:3](O)C=[CH2:4]
product: C/[CH:2]=C/[CH2:1][CH2:4]/C=[N:3]\O
bonds: broken C2–N3; formed C1–C4
barrier: 30.8 ± 0.6 kcal/mol
reaction energy: -16.4 ± 0.6 kcal/mol

reactant: C[CH:2](C=[CH2:1])[N:3](O)C=[CH2:4]
product: C/[CH:2]=C/[CH2:1][CH2:4]/C=[N:3]/O
bonds: broken C2–N3; formed C1–C4
barrier: 34.6 ± 0.6 kcal/mol
reaction energy: -16.6 ± 0.6 kcal/mol

reactant: C[CH:2](C=[CH2:1])[N:3](O)C=[CH2:4]
product: C/[CH:2]=C\[CH2:1][CH2:4]/C=[N:3]\O
bonds: broken C2–N3; formed C1–C4
barrier: 43.0 ± 0.6 kcal/mol
reaction energy: -15.5 ± 0.6 kcal/mol

reactant: C=C[CH:1]([CH3:2])[N:3](O)C=[CH2:4]
product: C=C[CH:1]=[CH2:2].O/[N:3]=C/[CH3:4]
bonds: broken C1–N3, C2–H5; formed C4–H5
barrier: 45.8 ± 0.6 kcal/mol
reaction energy: 4.6 ± 0.6 kcal/mol

reactant: C=CN(C(C)[CH:2]=[CH2:1])[OH:3]
product: C=CN1[C@@H](C)[C@@H:2]([CH3:1])[O:3]1
bonds: broken O3–H4; formed C1–H4, C2–O3
barrier: 65.8 ± 0.6 kcal/mol
reaction energy: 3.6 ± 0.6 kcal/mol

---

reactant: C/[C:1](O)=[C:2](/CSN)[SH:3]
product: C[C@@:1]1(O)[C@H:2](CSN)[S:3]1
bonds: broken S3–H4; formed C1–S3, C2–H4
barrier: 47.4 ± 0.6 kcal/mol
reaction energy: -2.0 ± 0.6 kcal/mol

reactant: C/[C:1](O)=C(\S)[CH2:2][S:3][NH2:4]
product: C[CH:1](O)C(S)=[CH2:2].[S:3]=[NH:4]
bonds: broken C2–S3, N4–H5; formed C1–H5
barrier: 49.4 ± 0.6 kcal/mol
reaction energy: 44.5 ± 2.1 kcal/mol

reactant: C/[C:1](O)=[C:2](\S)CS[NH2:3]
product: C[C@:1]1(O)[C@@H:2](S)CS[NH:3]1
bonds: broken N3–H4; formed C1–N3, C2–H4
barrier: 64.2 ± 0.6 kcal/mol
reaction energy: -11.9 ± 0.6 kcal/mol

reactant: C/C(=C(\S)[CH2:2]SN)[OH:1]
product: CC(/C(S)=[CH:2]\SN)=[O:1].[H:3][H:4]
bonds: broken O1–H3, C2–H4; formed H3–H4
barrier: 64.6 ± 0.6 kcal/mol
reaction energy: 24.7 ± 0.6 kcal/mol

reactant: C/C(O)=C(\[SH:1])[CH2:2][S:3]N
product: C/C(O)=C(\[SH:1])[CH-:2][SH+:3]N
bonds: broken S1–H4, C2–H5; formed S1–H5, S3–H4
barrier: 78.5 ± 0.7 kcal/mol
reaction energy: 43.8 ± 0.6 kcal/mol

reactant: NSC/C(S)=[C:2](/[CH3:1])[OH:3]
product: NSCC(S)=[C:2]=[CH2:1].[OH2:3]
bonds: broken C1–H4, C2–O3; formed O3–H4
barrier: 84.1 ± 0.6 kcal/mol
reaction energy: 31.7 ± 0.6 kcal/mol